Lowest calculated barriers found (gas phase, electronic energies; products apart; closed-shell steps only)

reactant: CC1=CP(C)CCC1
product: C=C.C=C(C)/C=P/C
reaction energy: 2.05 ± 0.02 eV
barrier: 2.61 ± 0.03 eV

reactant: CC1=CP(C)CCC1
product: C=CC/C(C)=C\PC
reaction energy: 1.15 ± 0.02 eV
barrier: 3.25 ± 0.03 eV

reactant: CC1=CP(C)CCC1
product: C=CCC(C)/C=P/C
reaction energy: 1.22 ± 0.02 eV
barrier: 3.64 ± 0.03 eV

reactant: CC1=CP(C)CCC1
product: C=CP(C)CC(=C)C
reaction energy: 1.02 ± 0.02 eV
barrier: 3.71 ± 0.02 eV

reactant: CC1=CP(C)CCC1
product: CC/C=C(C)\C=P\C
reaction energy: 0.90 ± 0.02 eV
barrier: 4.14 ± 0.09 eV

reactant: CC1=CP(C)CCC1
product: CC/C=C(C)\C=P/C
reaction energy: 0.99 ± 0.02 eV
barrier: 4.60 ± 0.02 eV

---

reactant: C/C=C\C(=C=S)N(O)CC
product: C=C/C=C(\C=S)N(O)CC
reaction energy: -0.31 ± 0.03 eV
barrier: 1.22 ± 0.03 eV

reactant: C/C=C\C(=C=S)N(O)CC
product: CCN(O)C1[C]SCC=C1
reaction energy: 0.98 ± 0.03 eV
barrier: 2.89 ± 0.09 eV